Loss of water, calculated barrier and reaction energy (gas phase, no zero-point energy; products apart; closed-shell steps only; ±0.5 kcal/mol)

barrier, reaction energy in kcal/mol
CC(O)(O)C(F)=C1CC1 | CC(=O)C(F)=C1CC1.O | 44 | +6
C#CCC(C)(C)O | C#CC=C(C)C.O | 66 | +12
C/C=C\CC(C)(C)O | C=C(C)C/C=C\C.O | 70 | +17
NN(CO)C(Cl)CO | NN1COCC1Cl.O | 83 | +12